Calculated start, saddle point and product (gas phase, no zero-point energy; from a machine-learned potential, ±0.5 kcal/mol)

NC(=O)CCN=O → NC1(O)CC=NO1

Reactant (Å):
C -0.575 -0.453 0.017
C -1.269 0.886 -0.008
N -0.679 1.876 -0.948
O 0.310 1.479 -1.514
C 0.794 -0.347 0.661
N 1.716 -1.248 0.226
O 1.022 0.443 1.556
H -1.164 -1.143 0.623
H -0.503 -0.873 -0.986
H -1.225 1.375 0.966
H -2.318 0.816 -0.297
H 1.586 -1.713 -0.651
H 2.654 -1.136 0.566

Transition state (Å), 33.1 kcal/mol above it:
C -0.698 -0.516 -0.181
C -1.306 0.859 -0.078
N -0.729 1.803 -0.876
O 0.377 1.449 -1.359
C 0.641 -0.342 0.480
N 1.667 -1.142 0.274
O 0.699 0.579 1.343
H -1.273 -1.240 0.397
H -0.570 -0.867 -1.205
H -0.302 1.086 1.046
H -2.346 1.010 0.166
H 1.633 -1.796 -0.486
H 2.555 -0.920 0.688

Product (Å), at -6.8 kcal/mol:
C -0.818 -0.626 0.065
C -1.574 0.569 -0.396
N -0.838 1.561 -0.725
O 0.507 1.212 -0.520
C 0.581 -0.035 0.229
N 1.616 -0.885 -0.230
O 0.885 0.290 1.553
H -1.165 -1.046 1.004
H -0.830 -1.413 -0.691
H 0.595 1.195 1.692
H -2.644 0.662 -0.505
H 1.522 -1.060 -1.220
H 2.514 -0.461 -0.047

Changing bonds at start, saddle and product (Å; atoms numbered as listed): C2–H10 1.09, 1.53, 3.07; O4–C5 2.88, 2.58, 1.46; O7–H10 2.50, 1.16, 0.96


NC(C#CBr)CC=O → C=CO.N=CC#CBr

Reactant (Å):
N -0.857 -1.447 -0.268
C -0.609 -0.039 0.016
C -0.936 0.762 -1.167
C -1.157 1.417 -2.154
Br -1.523 2.389 -3.614
C 0.838 0.282 0.467
C 1.100 -0.399 1.778
O 1.584 -1.503 1.875
H -0.504 -2.022 0.487
H -0.354 -1.720 -1.103
H -1.291 0.259 0.817
H 0.948 1.360 0.580
H 1.534 -0.083 -0.286
H 0.769 0.143 2.682

Transition state (Å), 40.0 kcal/mol above it:
N -0.698 -1.554 -0.110
C -0.996 -0.273 -0.064
C -1.135 0.527 -1.234
C -1.288 1.187 -2.236
Br -1.498 2.169 -3.710
C 1.190 0.602 0.602
C 1.075 -0.261 1.662
O 1.060 -1.547 1.561
H 0.062 -1.803 0.752
H -0.350 -1.838 -1.019
H -1.410 0.111 0.855
H 1.163 1.668 0.772
H 1.508 0.247 -0.367
H 0.861 0.164 2.649

Product (Å), at 17.1 kcal/mol:
N -0.151 -1.103 -0.838
C -0.834 -0.027 -0.926
C -1.500 0.434 -2.107
C -2.087 0.830 -3.086
Br -2.964 1.391 -4.537
C 1.697 0.520 1.693
C 0.974 -0.336 2.418
O 0.247 -1.378 1.959
H 0.284 -1.403 0.985
H -0.129 -1.605 -1.723
H -0.923 0.589 -0.036
H 2.232 1.312 2.192
H 1.784 0.433 0.620
H 0.911 -0.257 3.495

Changing bonds at start, saddle and product (Å; atoms numbered as listed): N1–H9 1.01, 1.18, 1.90; C2–C6 1.55, 2.45, 3.68; O8–H9 2.56, 1.31, 0.98